Isomers, calculated energies in kJ/mol (gas phase, electronic energies; best shapes found; from a machine-learned potential)

isomer,energy
O=CC1=NN[NH+]([O-])C1,0
N=NC1(C=O)CNO1,27 ± 2
N=N/C(=C/[O-])C[NH+]=O,93 ± 9

---

isomer,energy
CC(=S)C(=O)CC=N,0
C=C(OC=N)C(C)=S,38 ± 2
CC1=C2CC(NS1)O2,245 ± 2

---

isomer,energy
C=C(C)C(=O)C(O)SS,0
C=C1CSCC1(S)OO,267 ± 3
C=C(C)C(S)(C=S)OO,338 ± 3
CC1(C)OOC1(S)C=S,339 ± 3
C=C(C)[C@@]1(S)OO[C@@H]1S,345 ± 3

---

isomer,energy
COC([O-])(CF)CC(N)=O,0
COC(O)(CF)CC(=N)[O-],7 ± 3
COC(O)(/C=C(\N)[O-])CF,86 ± 3
COC(O)([CH-]F)CC(N)=O,176 ± 3

---

isomer,energy
C=C(C)CC(=C)C(C)C,0
C=CC(CC)CC(=C)C,8 ± 2
C=C(C)C[C@@H]1CC[C@H]1C,16 ± 2

---

isomer,energy
COC([O-])(CC(N)=O)Cc1ccccc1,0
COC(O)(CC(=N)[O-])Cc1ccccc1,9 ± 4
COC(O)(/C=C(\N)[O-])Cc1ccccc1,84 ± 4

---

isomer,energy
C=N/C(Br)=C(\C=O)CC,0
C=N/C(Br)=C(/C=O)CC,8 ± 3
C=NC1=C(CC)C(Br)O1,91 ± 3
C=NC1(Br)OC=C1CC,115 ± 3

---

isomer,energy
COC(C)([O-])CS(C)=O,0
COC(C)(CS[O-])OC,42 ± 3
C=S([O-])CC(C)(O)OC,46 ± 3
COC(C)(O)/C=S(/C)[O-],70 ± 3
COC(C)(O)/C=S(\C)[O-],86 ± 3
[CH2-][S+](O)CC(C)([O-])OC,116 ± 3
[CH2-]C(O)(CS(C)=O)OC,160 ± 3

---

isomer,energy
C[C@@H]1C[C@@H](SS)C1=O,0
CC(C=O)CC=S=S,28 ± 2
C[C@@H]1C[C@H]2SS[C@@]12O,40 ± 2
CC1CC2S(=S)C12O,88 ± 2

---

isomer,energy
C=C/C([SiH2]F)=C(\C)Cl,0
CC#CC(F)C[SiH2]Cl,110 ± 2
C/C(Cl)=C1/[SiH2]CC1F,185 ± 2